Calculated relative energies of isomers, kcal/mol (electronic energies, gas phase; best shapes found; machine-learned potential)

CN(/C=N/CN)C(=O)C=S  0.0
CN1[C@@H](/N=C\N)[C@@]1(O)C=S  20.2 ± 0.8
CN(/C=N/CN)C(O)=C=S  26.4 ± 0.7

---

CC(C)=C(S)C=O  0.0
C=C(C)/C(S)=C\O  10.5 ± 0.5
CC(C)=C1SC1O  15.8 ± 0.5
CC1(C)C(=S)C1O  31.4 ± 0.5

---

CC1=C(C)C(Cl)CN1  0.0
C=C(CCl)/C(C)=N/C  18.4 ± 0.6
C=N/C(C)=C(/C)CCl  19.3 ± 0.6
C=C(C)/C(C)=N\CCl  19.3 ± 0.6
C/N=C(C)\C(C)=C\Cl  19.6 ± 0.6

---

CNN/C=C(/S)Cl  0.0
CNNCC(=S)Cl  0.6 ± 0.5
C[NH2+]N/C=C(\[S-])Cl  10.5 ± 0.5
C/N=[NH+]/CC([S-])Cl  31.5 ± 2.1
C[N-]NCC(=[SH+])Cl  37.3 ± 2.1

---

CCC(=O)C(C)S[SiH2]O  0.0
C[C@@H](S)[C@]1(O)CC[SiH2]O1  17.1 ± 0.6
CC(S)C(=O)CC[SiH2]O  18.5 ± 0.6
CC(S)/C(O)=C/C[SiH2]O  26.7 ± 0.6
C[C@@H]1S[C@@]1(O)CC[SiH2]O  27.1 ± 0.6

---

C=CC(CC)CNC=O  0.0
C=C[C@@H](CC)[C@@H](N)C=O  14.3 ± 0.6
C=C[C@@H](CC)[C@H]1N[C@@H]1O  31.9 ± 0.6

---

CC1C=C(O)C[SiH2]1  0.0
C[SiH2]C(C)C=C=O  10.0 ± 0.5
CC=C=C(O)[SiH2]C  28.0 ± 0.5
C[SiH2]C(C)C#CO  38.2 ± 0.5

---

CCC1=CSC(C)=NC1  0.0
CCC1=CSC(C)N=C1  3.8 ± 0.6
C=C=NC/C(=C\S)CC  36.4 ± 0.6

---

C1=NN[SiH2]C1  0.0
[C-]#[N+]N[SiH2]C  25.6 ± 0.4
C1=C[SiH2][NH2+][N-]1  31.7 ± 0.4
C1C[SiH-][NH+]=N1  34.8 ± 0.4
N=N/C=C\[SiH3]  40.3 ± 0.3
[C]1C[SiH2]NN1  40.5 ± 0.3

---

CC1CSC(=O)N1  0.0
O=C1NCCCS1  4.7 ± 0.5
OC1=NCCCS1  15.7 ± 0.5
C=CCSC(N)=O  16.4 ± 0.5
O=C=NCCCS  18.2 ± 0.5
C=CCNC(=O)S  22.4 ± 0.5
O=CNCCC=S  26.3 ± 0.5
C=NC(=O)SCC  27.9 ± 0.5
C=CCSC(=N)O  32.8 ± 0.5